Calculated relative energies of isomers, kJ/mol (gas phase, electronic energies; best shapes found)

C/N=C/C(C)=N/O  0
C/N=C/C(C)=[NH+]\[O-]  46 ± 2
CN=C=C(C)NO  123 ± 2
C[NH+]=C=C(C)N[O-]  169 ± 2

CN(C)C(=N)CBr  0
CN(C)C(Br)C=N  26 ± 2
CN(C)[C@@H]1N[C@@H]1Br  115 ± 2

C=C1CCCC(NC)S1  0
C=CCCCC(=S)NC  1 ± 3
C/N=C/CCCC(C)=S  37 ± 3
CN/C=C/CCC(C)=S  54 ± 3
C=C(CCC)S/C=N\C  59 ± 3
C=C(S)CCC/C=N/C  59 ± 3
C=C(CCC)S/C=N/C  62 ± 3
C=C(S)CCC/C=N\C  74 ± 3

CCS/N=C/N(C)C=N  0
CCS/N=C/N=C/NC  3 ± 3
CCS/N=C/N/C=N/C  7 ± 3
CCSN/C=N/C=N/C  18 ± 3

CC(C/C=N/NCCl)C(N)=S  0
C=CN(NCCl)S/C(N)=C/C  143 ± 3
C/C=C(\N)S/[N+](=C/C)[N-]CCl  189 ± 3

C/C=C(\C)CC(=C=O)C(C)C  0
C=C(C)C(C)C(=C=O)C(C)C  2 ± 2
C/C=C(/CC(C)=C=O)C(C)C  5 ± 2
CC(C)[C@@]12C[C@@](C)(C1=O)[C@H]2C  39 ± 2

CC(=O)N(C)CCO  0
CNCCOC(C)=O  11 ± 2
C=C(O)OCCNC  125 ± 2

C=C/C(C)=N/C(=O)Br  0
C=C1CCOC(Br)=N1  21 ± 2
C=CC(=C)/N=C(\O)Br  63 ± 2
CC1C/C1=N/C(=O)Br  94 ± 2
C=C1C(C)N1C(=O)Br  101 ± 2

COC1=CC=CC1(C)C  0
COC1=C(C)C=CC1C  12 ± 2
COC1(C)C=CC=C1C  15 ± 2
COC1C=CC(C)=C1C  19 ± 2

N/N=C/CC1OO1  0
N=N[C@@H]1C[C@H]1OO  56 ± 2
N/N=C1/CC1OO  96 ± 2
N/N=C/C/C=[O+]/[O-]  112 ± 2